Isomers by computed energy, kcal/mol (electronic energies, gas phase; best shapes found; ±0.6 kcal/mol)

| isomer | energy |
|---|---|
| CCC1(N)CCCC1 | 0.0 |
| CC[C@H]1CCC[C@H]1N | 1.4 |
| CC1(CN)CCCC1 | 2.5 |
| CCCCC(=N)CC | 8.3 |
| C/C=C(/N)CCCC | 12.3 |
| CCC1([NH3+])[CH-]CCC1 | 82.0 |

---

| isomer | energy |
|---|---|
| N#C/C=C1\CC=CCC1 | 0.0 |
| N#C[C@]12C=CCC[C@H]1C2 | 11.2 |
| C=CCCCC#CC#N | 37.0 |
| C=CCC1CC1=C=C=N | 79.9 |

---

| isomer | energy |
|---|---|
| CCCC(C)NC(C)=O | 0.0 |
| CC[C@H](C(C)=O)[C@@H](C)N | 14.4 |
| CC[C@H]1[C@@H](C)N[C@]1(C)O | 27.1 |

---

| isomer | energy |
|---|---|
| CC1=CC(N)NC=N1 | 0.0 |
| CC1=NCNCC1=N | 9.7 |
| CC1=NCN=CC1N | 11.2 |
| C=N/C(C)=C\NC=N | 17.0 |
| CC1=NCNCN=C1 | 21.5 |
| CC1=NCN[C@H]2N[C@@H]12 | 26.6 |
| CC1=NCNC=[NH+][CH-]1 | 35.8 |

---

| isomer | energy |
|---|---|
| C[C@@H]1C[C@@]2(C=S)S[C@@]2(C)[C@@H]1O | 0.0 |
| C=C1[C@H](O)[C@H](C)C[C@]1(S)C=S | 11.3 |
| C=C1[C@@H]2OSC[C@@]1(S)C[C@H]2C | 14.8 |
| C[C@@H]1C[C@](S)(C=S)[C@]2(C)O[C@H]12 | 16.0 |
| C=C[C@@](S)(C=S)C[C@@H](C)C=O | 21.7 |
| C=CCC(S)(C=S)/C(C)=C/O | 28.7 |

---

| isomer | energy |
|---|---|
| C[C@]1(F)CS[C@@H](S)C1 | 0.0 |
| C[C@]1(F)CS[C@@H]1CS | 12.8 |
| CC(F)(/C=C/S)CS | 17.5 |
| CCC(F)(S)/C=C/S | 18.6 |

---

| isomer | energy |
|---|---|
| C=N/N=C1\OCCN=C1C | 0.0 |
| C=N/N=C1\OCCNC1=C | 10.4 |
| C=N/N=C/C(=C)NCC=O | 12.4 |
| C=CO/C(=N\N=C)C(C)=N | 18.2 |
| C=N/N=C(\OC)C(=C)N=C | 31.2 |
| C=NNC12OCCN1C2=C | 43.1 |

---

| isomer | energy |
|---|---|
| C=CC(CC)C(=O)F | 0.0 |
| C=C[C@H]1CCO[C@H]1F | 11.4 |
| C=CC1(F)CCOC1 | 18.9 |
| C=CC(CF)CC=O | 20.1 |
| C=CC(C=C)C(O)F | 20.8 |

---

| isomer | energy |
|---|---|
| C=C1SSC(C)C1(C)C | 0.0 |
| C=C1SSCCC1(C)C | 0.2 |
| C=CC(C)(C)C(=C)SS | 21.8 |
| CC1(C)[C@H]2CC[C@]21SS | 27.9 |
| C=CC(C)(C)C1CS1=S | 31.1 |

---

| isomer | energy |
|---|---|
| C=CC(C)/C=N/C | 0.0 |
| C/N=C1\CCC1C | 0.1 |
| C=C1C(C)CN1C | 6.5 |